Calculated reactions, lowest barriers found (gas phase, electronic energies; reactants and products apart; closed-shell steps only; from a machine-learned potential)

{"reactant": "CSC=C=C(C)F", "reactions_kcal_mol": [{"product": "C#CC(C)F.C=S", "barrier": 49.1, "reaction_energy": 31.1, "error": 0.5}, {"product": "CC#CC(F)SC", "barrier": 59.8, "reaction_energy": 2.8, "error": 0.5, "type": "[1,3] shift of a group"}, {"product": "C#CC(=C)F.CS", "barrier": 63.4, "reaction_energy": 27.5, "error": 0.5, "type": "loss of methanethiol"}, {"product": "C/C(F)=C(/C)C=S", "barrier": 69.1, "reaction_energy": -22.2, "error": 0.5, "type": "[1,3] shift of a group"}, {"product": "CSC1C(C)=C1F", "barrier": 73.9, "reaction_energy": 24.1, "error": 2.1}, {"product": "CC1(F)C=CSC1", "barrier": 96.9, "reaction_energy": -34.4, "error": 0.5}]}

* * *

{"reactant": "C=C(Br)C(N)=O.C[Si]1(C)CC1", "reactions_kcal_mol": [{"product": "C[Si]1(C)CCCC(Br)=C(N)O1", "barrier": 27.0, "reaction_energy": -64.5, "error": 0.8}, {"product": "C[Si]1(CC/C(Br)=C(/N)O)CC1", "barrier": 55.4, "reaction_energy": 0.8, "error": 0.8, "type": "addition"}, {"product": "C[Si]1(C)CC[C@@]2(N)O[C@@]2(Br)C1", "barrier": 59.0, "reaction_energy": -28.3, "error": 0.8}]}

* * *

{"reactant": "CO[C@@H](C)[C@H](C)C(C)(C)N", "reactions_kcal_mol": [{"product": "C=CC(C)C(C)(C)N.CO", "barrier": 69.3, "reaction_energy": 16.5, "error": 0.7, "type": "loss of methanol"}, {"product": "C=C(C)[C@@H](C)[C@H](C)OC.N", "barrier": 74.9, "reaction_energy": 14.3, "error": 0.7, "type": "loss of ammonia"}, {"product": "C.COC(C)/C(C)=C(\\C)N", "barrier": 103.0, "reaction_energy": 12.6, "error": 2.1, "type": "loss of methane"}]}

* * *

{"reactant": "O=C1C=C2OC(CC=C2O)C1", "reactions_kcal_mol": [{"product": "C=CC/C=C(/O)C(=O)C=C=O", "barrier": 37.9, "reaction_energy": -4.3, "error": 0.5}, {"product": "O=C1CC2=C(O)C=CC(C1)O2", "barrier": 49.2, "reaction_energy": -5.4, "error": 0.5, "type": "[1,5] hydrogen shift"}, {"product": "C=CC(O)=C=CC(=O)CC=O", "barrier": 55.5, "reaction_energy": 12.2, "error": 0.5}, {"product": "O=C1C[C@@H]2C[C@H]3C(=O)[C@@]3(C1)O2", "barrier": 57.2, "reaction_energy": 4.1, "error": 0.5}, {"product": "O=C1C/C=C/C=C(/O)C(=O)C1", "barrier": 61.0, "reaction_energy": -15.6, "error": 0.5}, {"product": "O=C1[C@@H]2C3=C(O)CC[C@H](O3)[C@H]12", "barrier": 62.0, "reaction_energy": 32.4, "error": 0.4}, {"product": "O=C=CCC1CC(=O)C=CO1", "barrier": 72.0, "reaction_energy": -16.2, "error": 0.5}]}

* * *

{"reactant": "CC(N)=C=C(Cl)OCl", "reactions_kcal_mol": [{"product": "CC(=N)C#COCl.Cl", "barrier": 27.6, "reaction_energy": 24.0, "error": 0.6, "type": "loss of hydrogen chloride"}, {"product": "C=C(N)C#COCl.Cl", "barrier": 39.8, "reaction_energy": 27.8, "error": 0.6, "type": "loss of hydrogen chloride"}]}

* * *

{"reactant": "CN(C=S)/C=C(\\C#N)CS", "reactions_kcal_mol": [{"product": "CN(C=S)CC1(C#N)CS1", "barrier": 62.6, "reaction_energy": 0.8, "error": 2.1}, {"product": "CN(C=S)/C=C1\\[C]NSC1", "barrier": 63.8, "reaction_energy": 39.1, "error": 0.8}, {"product": "C=S.CN(C=S)C=C=C=N", "barrier": 63.9, "reaction_energy": 62.5, "error": 0.7}, {"product": "CN(C=S)/C=C1/CSC1=N", "barrier": 66.0, "reaction_energy": 8.6, "error": 2.1}, {"product": "C/N=C/C(=C=NC=S)CS", "barrier": 71.4, "reaction_energy": 33.9, "error": 0.7, "type": "[1,5] shift of a group"}]}

* * *

{"reactant": "N[C@@H]1C(=C=S)SN[C@]1(N)O", "reactions_kcal_mol": [{"product": "NSC(=C=S)C(N)C(N)=O", "barrier": 40.3, "reaction_energy": -10.8, "error": 0.7}, {"product": "N=CC(N)(O)NSC#CS", "barrier": 44.2, "reaction_energy": 26.4, "error": 0.7}, {"product": "NC1=NSC(=C=S)C1N.O", "barrier": 46.5, "reaction_energy": 1.1, "error": 0.7, "type": "loss of water"}, {"product": "N=C1NSC(=C=S)C1N.O", "barrier": 47.5, "reaction_energy": 14.7, "error": 0.8, "type": "loss of water"}, {"product": "N.NC1C(=C=S)SN=C1O", "barrier": 49.1, "reaction_energy": 7.7, "error": 0.7, "type": "loss of ammonia"}, {"product": "N=C(O)C(N)C(=C=S)SN", "barrier": 51.7, "reaction_energy": 5.8, "error": 0.8}, {"product": "N/C=C(\\C=S)SNC(N)=O", "barrier": 54.0, "reaction_energy": -34.4, "error": 0.7}, {"product": "N[C@H](C=C=S)[C@@](N)(O)N=S", "barrier": 69.4, "reaction_energy": 29.3, "error": 2.1}]}

* * *

{"reactant": "CCC(=O)OBr.ClC1=CC12CS2", "reactions_kcal_mol": [{"product": "C/C=C(/OBr)O[C@@H]1[C@@H](Cl)[C@@]12CS2", "barrier": 40.6, "reaction_energy": -11.0, "error": 0.8, "type": "addition"}]}